Calculated reactions (gas phase, electronic energies; relative to separate molecules; closed-shell steps only; machine-learned potential)

Start: FC#COC1=CC1

| product | barrier (kJ/mol) |
|---|---|
| C#CCC(F)=C=O | 134 ± 2 |
| F/C=[C-]/[O+]=C1C=C1 | 189 ± 2 |

---

Start: CN(N)CCON

| product | barrier (kJ/mol) |
|---|---|
| C=CN(C)N.NO | 291 ± 2 |
| C=NCCON.N | 310 ± 2 |

---

Start: CC1=C(ON)COC(N)C1

| product | barrier (kJ/mol) |
|---|---|
| C/C(CC=N)=C(/CO)ON | 274 ± 3 |
| C=C1C[C@@H](N)OC[C@@H]1ON | 322 ± 9 |
| C=C(ON)C(C)CC(N)=O | 333 ± 3 |
| C=C(C)C(=C)ON.NC=O | 350 ± 9 |
| CC(C)=C(COC=N)ON | 424 ± 3 |

---

Start: FC1=C(NS)C1.Nc1nnc(N)[nH]1

| product | barrier (kJ/mol) |
|---|---|
| N=c1[nH]c(N)nn1[C@@]1(NS)C[C@@H]1F | 69 ± 4 |

---

Start: CC[C@@H](C)[C@@](C)(NC)SC

| product | barrier (kJ/mol) |
|---|---|
| C=C(SC)C(C)CC.CN | 290 ± 3 |
| CC/C(C)=C(\C)SC.CN | 324 ± 3 |

---

Start: C=C(Cl)C(=O)[BH2-][N+](=C/Cl)/N=C/C

| product | barrier (kJ/mol) |
|---|---|
| BN(/N=C/C)C(Cl)CC(Cl)=C=O | 113 ± 4 |
| C=C(Cl)C(=O)B/[N+]([CH-]Cl)=N\CC | 160 ± 4 |
| C=CN1/[N+](=C\Cl)[BH2-]C(=O)C1(C)Cl | 198 ± 4 |
| C[C@@H]1C[C@@](Cl)(C#[O+])[BH2-][N+]([CH-]Cl)=N1 | 202 ± 9 |
| CC1=N/[N+](=C\Cl)[BH2-]/C(=C(/C)Cl)O1 | 238 ± 4 |
| CC1OC2=C(Cl)CN1/[N+](=C\Cl)[BH2-]2 | 240 ± 4 |

---

Start: N[C@@H]1CC[C@@H]2C(O)=C21

| product | barrier (kJ/mol) |
|---|---|
| C=C.N/C=C1C=C/1O | 215 ± 2 |
| NC1CCCC1=C=O | 221 ± 2 |
| CCC1C(=O)/C1=C\N | 241 ± 2 |
| CCC(N)C1=CC1=O | 326 ± 2 |
| CCC1C(O)=C1C=N | 394 ± 2 |

---

Start: C=C=C/C=C(/C)O

| product | barrier (kJ/mol) |
|---|---|
| C=C/C=C\C(C)=O | 92 ± 1 |
| CC(=O)C1C=C1C | 195 ± 1 |
| Cc1ccc(C)o1 | 198 ± 2 |
| C=C(O)C1C=C1C | 275 ± 1 |

---

Start: CC/C(C)=C/N1CC1C

| product | barrier (kJ/mol) |
|---|---|
| C=CC/N=C/C(C)CC | 175 ± 3 |
| CCCN=C=C(C)CC | 220 ± 9 |
| C=C(/C=N/C(C)C)CC | 243 ± 3 |
| C/C=C(C)\C=N\CCC | 328 ± 3 |

---

Start: C=C1CCC(=N)SC1(N)S

| product | barrier (kJ/mol) |
|---|---|
| C=C(CCC(N)=S)C(N)=S | 99 ± 3 |
| C=C(CCC(N)=S)C(=N)S | 118 ± 3 |
| C=C(CCC(=N)S)C(N)=S | 140 ± 3 |
| C=C1CCC(=N)SC1([NH3+])[S-] | 148 ± 3 |
| C=C(CCC(=N)S)C(=N)S | 175 ± 3 |

---

Start: CC[C@@H]1C[C@H](C)C(C)=N1

| product | barrier (kJ/mol) |
|---|---|
| C=C.C[C@H]1CC=N[C@@H]1C | 271 ± 3 |

---

Start: COC1([O-])C=CC(=O)C=C1c1ccco1

| product | barrier (kJ/mol) |
|---|---|
| COC1(c2ccco2)C=C([O-])C=CC1=O | 58 ± 3 |